Calculated reactions, lowest barriers found (gas phase, electronic energies; products apart)

Reactions of O=C(C#CCl)C1CC=N1
  O=C=C=C(Cl)C1CC=N1   barrier 31 ± 1 kcal/mol, ΔE -11 ± 1 kcal/mol
  C=C/N=C/C(=O)C#CCl   barrier 33 ± 1 kcal/mol, ΔE -8 ± 1 kcal/mol
  C#N.C=CC(=O)C#CCl   barrier 41 ± 2 kcal/mol, ΔE -3 ± 1 kcal/mol
  O=C1/C(=C\Cl)[C@@H]2C=N[C@H]12   barrier 58 ± 2 kcal/mol, ΔE -14 ± 1 kcal/mol